Easiest reactions found, calculated (electronic energies, gas phase; products apart; closed-shell steps only)

Start: CCCOC(=O)CON=O
- CCCOC(=O)C=O.N=O: ΔE = 0.71 ± 0.09 eV   Ea = 1.83 ± 0.03 eV
- C=CC.O=NOCC(=O)O: ΔE = 0.71 ± 0.03 eV   Ea = 2.85 ± 0.03 eV  (loss of propene)
- CCC(N=O)OC(=O)CO: ΔE = -0.35 ± 0.03 eV   Ea = 2.88 ± 0.03 eV